Loss of water, calculated (gas phase, electronic energies; products apart; closed-shell steps only; ±0.02 eV)

barrier, reaction energy in eV
CN/C(O)=C(/C)C(C)[SiH3] | CN=C=C(C)C(C)[SiH3].O | 2.77 | 0.86
C=C[C@H](CC(=O)O)C[C@@H](O)C=C | C=C/C=C/C(C=C)CC(=O)O.O | 3.04 | 0.44
O=CCCC(Br)CO | C=C(Br)CCC=O.O | 3.12 | 0.55
CN(C)CCC(Br)CCO | C=CC(Br)CCN(C)C.O | 3.09 | 0.58
CNN(C)C(O)NO | CNN(C)/C=N/O.O | 1.90 | 0.14
CN[C@H]1CC[C@]1(C)O | C=C1CCC1NC.O | 3.21 | 0.81